Computed reactions, easiest found (gas phase, no zero-point energy; reactants and products apart; closed-shell steps only)

C=C/C=C\C(=C)C.[N-]=[N+]=N
→ C=C(C)/C=C\C1CNN=N1: barrier 0.91 ± 0.03 eV; ΔE -0.87 ± 0.03 eV  ([3+2] cycloaddition)
→ C=C/C=C\C1(C)CNN=N1: barrier 1.00 ± 0.03 eV; ΔE -0.97 ± 0.03 eV  ([3+2] cycloaddition)
→ C=C[C@@H]1NN=N[C@@H]1C(=C)C: barrier 1.10 ± 0.03 eV; ΔE -0.84 ± 0.03 eV  ([3+2] cycloaddition)

* * *

C=C/C(C)=C\N
→ C/C=C(/C)C=N: barrier 1.34 ± 0.02 eV; ΔE -0.09 ± 0.02 eV  ([1,5] hydrogen shift)
→ CC1=CCC1N: barrier 2.32 ± 0.02 eV; ΔE 0.54 ± 0.02 eV  (ring closure (ring of 4))
→ C/C=C(\C)C=N: barrier 2.84 ± 0.02 eV; ΔE -0.14 ± 0.02 eV  ([1,5] hydrogen shift)
→ CC1(C=N)CC1: barrier 2.94 ± 0.09 eV; ΔE 0.25 ± 0.02 eV
→ C=CC(C)C=N: barrier 2.99 ± 0.02 eV; ΔE 0.19 ± 0.02 eV  ([1,3] hydrogen shift)
→ C/C=C1\CC1N: barrier 3.06 ± 0.02 eV; ΔE 1.08 ± 0.02 eV
→ C=C=C(C)C=N.[H][H]: barrier 3.36 ± 0.02 eV; ΔE 1.94 ± 0.02 eV  (loss of hydrogen)

* * *

C/C=C/N.c1c[nH]cn1
→ CC(C=N)C1NC=CN1: barrier 1.49 ± 0.03 eV; ΔE 0.34 ± 0.03 eV  (addition)
→ C[C@@H](C=N)[C@H]1CN=CN1: barrier 1.75 ± 0.03 eV; ΔE -0.26 ± 0.03 eV  (addition)
→ C=C[C@@H](N)[C@H]1CNC=N1: barrier 2.16 ± 0.03 eV; ΔE -0.02 ± 0.03 eV  (addition)
→ CC(C=N)N1C=CNC1: barrier 2.40 ± 0.03 eV; ΔE 0.76 ± 0.03 eV  (addition)

* * *

C#[N+][O-].C=C/C=C/C(C)=O
→ C=C[C@@H]1ON=C[C@H]1C(C)=O: barrier 0.54 ± 0.03 eV; ΔE -1.65 ± 0.03 eV  ([3+2] cycloaddition)
→ C=C/C=C/C1(C)OC=NO1: barrier 0.67 ± 0.03 eV; ΔE -1.39 ± 0.03 eV  ([3+2] cycloaddition)
→ C=CC1C=C(C)OC=NO1: barrier 1.35 ± 0.03 eV; ΔE -0.63 ± 0.03 eV  ([4+3] cycloaddition)
→ C/C=C/C(C#[N+][O-])C(C)=O: barrier 2.42 ± 0.03 eV; ΔE -0.88 ± 0.03 eV  (addition)

* * *

C=C/C=C/Br.C=[N+](C)[O-]
→ CN1CCC(/C=C/Br)O1: barrier 0.59 ± 0.03 eV; ΔE -1.24 ± 0.03 eV  ([3+2] cycloaddition)

* * *

C#C/C(C)=C\c1ccco1
→ CC1=C=CC2C=COC2=C1: barrier 1.89 ± 0.02 eV; ΔE 1.36 ± 0.02 eV  (ring closure (ring of 6))

* * *

C=C[C@@]1(C)C[C@H]1C=O
→ CC1=CCOC=CC1: barrier 1.09 ± 0.02 eV; ΔE -0.15 ± 0.01 eV  ([3,3] sigmatropic shift)

* * *

C#N.C/C=C\c1ccccc1
→ C=CC(C=N)c1ccccc1: barrier 1.67 ± 0.03 eV; ΔE -0.23 ± 0.03 eV  (addition)
→ C[C@@H]1C=C2C=CC=C[C@H]2C=N1: barrier 1.81 ± 0.03 eV; ΔE 0.14 ± 0.03 eV  ([4+2] cycloaddition)
→ C/C=C\C1=C[C@@H]2C=C[C@H]1C=N2: barrier 1.93 ± 0.03 eV; ΔE 0.97 ± 0.03 eV  ([4+2] cycloaddition)
→ C/C=C\[C@]12C=C[C@H](C=C1)C=N2: barrier 2.04 ± 0.03 eV; ΔE 1.09 ± 0.03 eV  ([4+2] cycloaddition)
→ C=CC(N=C)c1ccccc1: barrier 2.05 ± 0.03 eV; ΔE 0.08 ± 0.03 eV  (addition)
→ C/C=C\C1(C#N)C=CCC=C1: barrier 2.58 ± 0.03 eV; ΔE 0.53 ± 0.03 eV  (addition)

* * *

C=C/C=C/B(O)O.P
→ C/C=C\C(P)B(O)O: barrier 1.45 ± 0.02 eV; ΔE -0.98 ± 0.02 eV  (addition)
→ OB(O)C/C=C\CP: barrier 1.62 ± 0.09 eV; ΔE -0.94 ± 0.02 eV  (addition)
→ C=CCC(P)B(O)O: barrier 2.08 ± 0.02 eV; ΔE -0.86 ± 0.02 eV  (addition)
→ OB(O)/C=C/CCP: barrier 2.18 ± 0.02 eV; ΔE -0.91 ± 0.02 eV  (addition)

* * *

COC/C=C(/C)CC(C)=O
→ C=CC(C)CC(C)=O.C=O: barrier 2.26 ± 0.02 eV; ΔE 0.47 ± 0.02 eV  (loss of formaldehyde)
→ C=C(C)CCOC.C=C=O: barrier 3.00 ± 0.02 eV; ΔE 1.24 ± 0.02 eV  (loss of ketene)

* * *

Br.C=C(C)S(C)(=O)=O
→ CC(CBr)S(C)(=O)=O: barrier 1.71 ± 0.02 eV; ΔE -0.89 ± 0.03 eV  (addition)
→ CC(C)(Br)S(C)(=O)=O: barrier 1.78 ± 0.02 eV; ΔE -0.92 ± 0.03 eV  (addition)
→ C=C(C)S(C)=O.OBr: barrier 2.64 ± 0.02 eV; ΔE 1.94 ± 0.03 eV
→ CC1(Br)CS1(C)(=O)O: barrier 2.88 ± 0.03 eV; ΔE 2.31 ± 0.03 eV

* * *

C/C(=C/C#N)C1CCC1
→ CC(C=C=N)=C1CCC1: barrier 2.90 ± 0.03 eV; ΔE 1.09 ± 0.03 eV  ([1,5] hydrogen shift)
→ C/C1=C\CCCN=C=C1: barrier 3.08 ± 0.03 eV; ΔE 1.94 ± 0.03 eV  ([1,5] shift of a group)
→ C=C(C=C=N)C1CCC1: barrier 4.19 ± 0.03 eV; ΔE 1.16 ± 0.03 eV  ([1,5] hydrogen shift)
→ CC(=C=C=N)C1CCC1: barrier 4.75 ± 0.03 eV; ΔE 1.69 ± 0.03 eV